Calculated relative energies of isomers, kcal/mol (electronic energies, gas phase; best shapes found; machine-learned potential, ±0.8 kcal/mol)

Nc1ccc(C(=O)C2CC2)cc1  0.0
N=C1C=CC(C(=O)C2CC2)=CC1  28.0
O=C(C1=C[C@H]2N[C@H]2C=C1)C1CC1  46.4